Isomers by computed energy, eV (gas phase, no zero-point energy; best shapes found; machine-learned potential, ±0.02 eV)

CC1(Cl)CCNCN1  0.00
C=NCCC(C)(N)Cl  0.43
CC(=N)CCNCCl  0.46
C=NC(C)(Cl)CCN  0.64

C=C1COCCC=N1  0.00
C=C/N=C/C=C/OC  0.37
C=C/N=C/C=C\OC  0.48
C=C1N=CC1COC  1.10
C=C=N/C=C/COC  1.11
CO/C=C\C1N=C1C  1.25
C#C/N=C\CCOC  1.54

CC1(C)CCNC1(C)C  0.00
C=CC(C)(C)C(C)(C)N  0.56
C[C@H]1C[C@]1(C)C(C)(C)N  0.72

C[C@H]1CC(=O)[C@]1(C)C#N  0.00
C=CCC(=O)C(C)=C=N  0.79
CC1=C=NC(=O)CC1C  1.26